Loss of hydrogen cyanide, calculated (electronic energies, gas phase; products apart; closed-shell steps only)

barrier, reaction energy in kJ/mol
C#C[C@@](S)(N=C)[C@@](C)(N)Br | C#N.C=C=C(S)C(C)(N)Br | 194 ± 3 | -6 ± 3
CCC(=O)C/C=N/CC=N | C#N.C=NCCC(=O)CC | 200 ± 3 | 46 ± 3
C=C(OC)C(C)(C)CC=N | C#N.C=C(OC)C(C)(C)C | 434 ± 3 | 36 ± 3
CN(C)C#N | C#N.C=NC | 373 ± 8 | 81 ± 2
N#CB(O)O | C#N.O=BO | 310 ± 2 | 147 ± 1
N=C/C(=C\N)CCl | C#N.N/C=C\CCl | 341 ± 2 | 80 ± 2
C=NCC(=O)CO | C#N.C=C(O)CO | 226 ± 2 | 49 ± 2
C=C=NC(C)(O)N=C | C#N.C=C/N=C(/C)O | 168 ± 2 | -47 ± 2
C=NC(C(=O)CC)N(O)CN | C#N.CC/C(O)=C/N(O)CN | 206 ± 3 | 63 ± 3
CCCOC=N | C#N.CCCO | 281 ± 2 | 62 ± 2
C=NC(Br)(C#N)OC | C#N.COC(Br)=C=N | 252 ± 3 | 136 ± 2
C=NC/C(C)=C(/Cl)SNC | C#N.C=C(C)C(Cl)SNC | 201 ± 3 | 21 ± 3